Isomers by computed energy, kcal/mol (electronic energies, gas phase; best shapes found)

isomer,energy
CC(C)SC#CC(=O)CN,0.0
CC1(C)SC1=C=C(O)CN,11.4 ± 0.7
CC(C)[S+]=C=C/C([O-])=C/N,31.2 ± 2.1

isomer,energy
CC/C(C(=O)O)=C(\C)N,0.0
CCC(C(C)=N)C(=O)O,5.3 ± 0.6
C=C(N)C(CC)=C(O)O,27.7 ± 0.6

isomer,energy
CC/C(S)=C/C=N/O,0.0
CCC(=S)C/C=N/O,1.9 ± 0.6
CCC(=S)CCN=O,17.5 ± 0.6
CC[C@@]1(S)C[C@H]1N=O,24.8 ± 0.6

isomer,energy
CC/C=C/C#Cc1cccs1,0.0
C(/C=C\c1cccs1)=C1CC1,6.1 ± 0.8
C(=Cc1cccs1)=CC1CC1,9.5 ± 0.8
C1=CC2C(=C/C2=C\C2CC2)S1,35.9 ± 0.8

isomer,energy
CC(=O)/C(C)=C(\C)C(C)O,0.0
C=C(O)/C(C)=C(\C)C(C)O,11.2 ± 0.4
C=C([C@@H](C)O)[C@]1(C)O[C@H]1C,20.4 ± 0.4

isomer,energy
NC1=C(/C=N/O)COC1,0.0
NC1=COCC1/C=[NH+]\[O-],16.5 ± 0.6
NC1=COC/C1=C\NO,16.9 ± 0.6

isomer,energy
CC1(C)C=CCC1,0.0
C=C(C)C=C(C)C,13.0 ± 0.3
C=CC1CC1(C)C,22.4 ± 0.3
C=C=CC(C)(C)C,27.0 ± 0.3

isomer,energy
N=C1C=C(Cl)CCO1,0.0
NC#CC(Cl)CC=O,37.6 ± 0.6
NC1=C=C(Cl)CCO1,39.6 ± 0.6

isomer,energy
CC=C=CNC=S,0.0
CC1=C=CNCS1,15.6 ± 0.5
CC#C/C=[NH+]\C[S-],35.5 ± 0.5

isomer,energy
C/C(F)=C\C(F)(CN)OC=O,0.0
CC(F)(/C=C(\F)CN)OC=O,1.1 ± 0.8
C[C@@]1(F)O[C@H]2O[C@](F)(CN)[C@H]21,17.2 ± 0.8